Isomers, calculated energies in kcal/mol (gas phase, electronic energies; best shapes found; ±0.5 kcal/mol)

| isomer | energy |
|---|---|
| CC1C=CN(C)CN1 | 0.0 |
| C=NC(C)C/C=N/C | 10.2 |
| C=C/C=C\N(C)CN | 15.6 |

---

| isomer | energy |
|---|---|
| CN/C=[SiH]/CC=O | 0.0 |
| CNC1OCC=[SiH]1 | 13.9 |
| CNC/[O+]=C\C=[SiH-] | 16.9 |
| CNC1[O+]=CC[SiH-]1 | 26.0 |